Calculated barriers for different R in [R]CC#N with cyanomethanide (hydrogen transfer between molecules) (electronic energies, gas phase; relative to the pair in contact; products in contact; lowest routes found; machine-learned potential, ±0.6 kcal/mol)

R = propynyl: CC#CCC#N.[CH2-]C#N → CC#C[CH-]C#N.CC#N

R,barrier / kcal/mol,reaction energy / kcal/mol
propynyl,3.5,-17.1
4-chlorophenyl,4.1,-17.4
vinyl,5.0,-14.9
chloro,5.1,-8.1
2-furyl,6.0,-16.9
phenoxy,8.8,-2.1
allyl,10.3,0.6
methyl,10.9,2.1
methoxymethyl,11.5,-5.2